Computed reactant, transition state and product (gas phase, electronic energies; ±0.03 eV)

NC[C@]1(F)P[C@H]1C=O → NCC1(F)C=COP1 ([1,3] shift of a group)

Reactant (Å):
N -0.648 1.179 2.211
C -0.964 0.730 0.871
C 0.142 -0.019 0.171
F 0.477 -1.147 0.868
P 1.484 0.921 -0.680
C 0.092 -0.165 -1.322
C 0.418 -1.488 -1.929
O 1.429 -2.113 -1.727
H -0.382 0.388 2.783
H 0.146 1.806 2.191
H -1.836 0.074 0.920
H -1.239 1.591 0.258
H 2.374 -0.173 -0.629
H -0.727 0.354 -1.805
H -0.363 -1.887 -2.597

Transition state (Å), 1.42 eV above it:
N -0.520 1.349 2.097
C -0.876 0.880 0.776
C 0.087 -0.124 0.156
F 0.244 -1.194 1.022
P 1.576 0.544 -0.607
C -0.340 -0.466 -1.243
C 0.403 -1.388 -2.013
O 1.645 -1.367 -2.025
H -0.392 0.564 2.721
H 0.354 1.856 2.073
H -1.851 0.391 0.828
H -0.974 1.731 0.103
H 2.500 -0.428 -0.156
H -1.329 -0.147 -1.554
H -0.123 -2.150 -2.597

Product (Å), at -0.79 eV:
N -0.228 1.645 1.788
C -0.765 0.954 0.631
C -0.008 -0.301 0.214
F 0.004 -1.149 1.332
P 1.764 0.015 -0.345
C -0.591 -0.986 -0.978
C 0.212 -1.002 -2.042
O 1.455 -0.442 -1.926
H -0.134 1.002 2.563
H 0.691 2.016 1.590
H -1.797 0.665 0.843
H -0.789 1.638 -0.217
H 2.196 -1.243 0.142
H -1.597 -1.375 -0.985
H -0.007 -1.386 -3.026

Changing bonds at start, saddle and product (Å; atoms numbered as listed): P5-C6 1.88, 2.26, 2.64; P5-O8 3.21, 2.38, 1.67


C=C1CCC(C)(Br)C1=O → Br.C=C1CCC(=C)C1=O (loss of hydrogen bromide)

Reactant (Å):
C -0.772 2.178 1.478
C -0.307 1.043 0.956
C 0.990 0.328 1.222
C 1.208 -0.505 -0.053
C -0.189 -0.895 -0.519
C -0.341 -1.309 -1.957
Br -0.848 -2.344 0.650
C -1.047 0.307 -0.112
O -2.098 0.615 -0.619
H -1.728 2.562 1.150
H -0.219 2.734 2.223
H 1.812 1.011 1.422
H 0.881 -0.336 2.080
H 1.645 0.126 -0.833
H 1.854 -1.366 0.094
H -1.383 -1.522 -2.185
H -0.013 -0.487 -2.597
H 0.265 -2.186 -2.172

Transition state (Å), 2.21 eV above it:
C -1.069 1.868 1.712
C -0.425 0.969 0.964
C 0.963 0.413 1.136
C 1.339 -0.119 -0.260
C 0.064 -0.387 -0.955
C -0.182 -1.241 -2.026
Br -0.671 -2.610 0.719
C -1.028 0.400 -0.268
O -2.128 0.576 -0.737
H -2.073 2.167 1.441
H -0.620 2.304 2.591
H 1.667 1.157 1.498
H 0.937 -0.427 1.832
H 1.828 0.674 -0.844
H 2.002 -0.982 -0.261
H -1.126 -1.102 -2.541
H 0.658 -1.612 -2.597
H -0.430 -2.097 -1.174

Product (Å), at 0.83 eV:
C -1.075 1.922 1.619
C -0.428 1.039 0.859
C 0.935 0.429 1.054
C 1.367 -0.030 -0.357
C 0.078 -0.259 -1.099
C -0.158 -1.014 -2.173
Br -0.544 -3.267 1.048
C -1.010 0.506 -0.408
O -2.145 0.654 -0.808
H -2.061 2.252 1.327
H -0.643 2.324 2.525
H 1.642 1.120 1.506
H 0.849 -0.440 1.708
H 1.927 0.768 -0.849
H 2.002 -0.913 -0.334
H -1.161 -1.059 -2.579
H 0.624 -1.579 -2.661
H -0.491 -2.499 -0.148

Bond lengths, start to saddle to product (Å; atoms in order): C5-Br7 1.98, 2.88, 3.75; C6-H18 1.09, 1.23, 2.53; Br7-H18 3.04, 1.98, 1.42


CN(N)C(C)(C)C(=O)F → CC(C)=C(O)F.CN=N

Reactant (Å):
C 0.927 -1.645 -0.690
N 0.754 -0.664 0.369
N 1.985 0.030 0.531
C -0.403 0.229 0.179
C -1.699 -0.582 0.276
C -0.382 1.044 -1.112
C -0.405 1.193 1.356
O -0.504 2.372 1.331
F -0.320 0.548 2.535
H 1.740 -2.302 -0.396
H 0.021 -2.236 -0.800
H 1.180 -1.196 -1.657
H 2.048 0.361 1.484
H 2.060 0.824 -0.098
H -2.555 0.086 0.366
H -1.839 -1.175 -0.625
H -1.665 -1.242 1.140
H -1.221 1.737 -1.130
H 0.525 1.638 -1.208
H -0.463 0.380 -1.970

Transition state (Å), 2.00 eV above it:
C 1.326 -1.466 -0.721
N 1.378 -0.709 0.520
N 2.129 0.318 0.494
C -0.967 0.392 0.283
C -1.983 -0.702 0.343
C -0.725 1.056 -1.033
C -0.382 0.900 1.409
O 0.529 1.786 1.470
F -0.714 0.336 2.590
H 2.080 -2.251 -0.657
H 0.351 -1.936 -0.808
H 1.527 -0.838 -1.594
H 1.587 1.174 1.153
H 2.432 0.604 -0.448
H -2.991 -0.310 0.185
H -1.806 -1.429 -0.453
H -1.963 -1.218 1.298
H -1.573 1.682 -1.319
H 0.154 1.698 -1.003
H -0.603 0.313 -1.825

Product (Å), at 1.32 eV:
C 1.806 -1.763 -0.784
N 1.991 -1.004 0.446
N 2.453 0.140 0.355
C -1.211 0.548 0.322
C -2.299 -0.480 0.379
C -0.985 1.241 -0.986
C -0.471 0.847 1.387
O 0.475 1.794 1.465
F -0.650 0.207 2.558
H 2.363 -2.693 -0.698
H 0.749 -2.009 -0.860
H 2.131 -1.198 -1.665
H 1.348 1.366 1.458
H 2.653 0.397 -0.633
H -3.260 -0.032 0.120
H -2.112 -1.273 -0.350
H -2.383 -0.929 1.364
H -1.895 1.743 -1.317
H -0.193 1.982 -0.916
H -0.724 0.517 -1.762

Changing bonds at start, saddle and product (Å; atoms numbered as listed): N2-C4 1.47, 2.60, 3.56; N3-H13 1.01, 1.21, 1.99; O8-H13 3.25, 1.26, 0.97